Addition, calculated (gas phase, electronic energies; relative to separate molecules; closed-shell steps only; from a machine-learned potential, ±0.7 kcal/mol)

reaction energy, barrier in kcal/mol
C=CCC1=CC(=O)OC1=O.F → C=CC[C@H]1C(=O)OC(=O)[C@@H]1F: -3.5, 58.1
C=CO.NCC1=CC(=O)OC1=O → NCC1(CC=O)CC(=O)OC1=O: -29.7, 25.9
C=CC(F)SC.CS/C(N)=N/O → CSC(=N)N(O)[C@H](C)[C@@H](F)SC: -11.1, 44.6
N#CCC(=O)O.ON=C=C1CC1 → O=C(O)C=C=NC1(/C=N\O)CC1: -26.1, 36.3
Cl.O=C1C=C(O)C(=O)O1 → O=C1OC(O)(Cl)C=C1O: 3.2, 30.0
CCC1=CC(=O)OC1=O.CCO → CCOC1(CC)CC(=O)OC1=O: -11.6, 45.3
CC(=O)C1=CC(=O)OC1=O.NO → CC(=O)C1=CC(O)(NO)OC1=O: -8.1, 39.0
CC(=O)O.O=C1C=C(O)C(=O)O1 → CC(=O)OC1(O)CC(=O)OC1=O: -8.2, 29.7
F.O=C1C=C(S)C(=O)O1 → O=C1OC(O)(F)C=C1S: -1.0, 39.1
CC1=CC(=O)OC1=O.CCO → CCOC1(O)C=C(C)C(=O)O1: -6.1, 36.7